Addition, calculated (gas phase, electronic energies; relative to separate molecules; closed-shell steps only; machine-learned potential)

barrier, reaction energy in kcal/mol
- BO.C#CC1CS1 → C=C(BO)C1CS1: 14.6 ± 0.5, -51.6 ± 0.5
- C=P(C)(C)C.FC(F)C1CS1 → CP(C)(C)(C)C1SC1C(F)F: 22.1 ± 0.8, -3.2 ± 0.8
- C1=CCC=C1.N#CC1CS1 → N=C(C1C=CC=C1)C1CS1: 33.2 ± 0.7, -12.0 ± 0.7
- CC(=O)CC1CS1.S → C[C@@](O)(S)C[C@@H]1CS1: 42.7 ± 0.6, -8.4 ± 0.6
- N#CCC1CS1.c1cc[nH]c1 → N=C(C[C@@H]1CS1)[C@H]1C=CN=C1: 48.7 ± 0.8, 11.2 ± 0.8
- C=COC.CC(=O)NC1CS1 → CO[C@@H](C)N(C(C)=O)[C@H]1CS1: 49.2 ± 0.8, -18.2 ± 0.8
- C#CC1CS1.c1ccncc1 → C(=CC1CC=CC=N1)=C1CS1: 49.5 ± 0.8, 12.5 ± 0.8
- C=C/C=C/OC.OCC1CS1 → CO/C=C/[C@@H](C)OC[C@H]1CS1: 50.8 ± 0.8, -11.2 ± 0.8
- CNCC(O)Cl.S=CC1=CC1 → CNCC(Cl)OSC=C1CC1: 53.0 ± 0.8, -14.5 ± 0.8
- C=CC(=C)C.FC(F)(F)C1CS1 → CC(C)=CC[C@@H]1S[C@H]1C(F)(F)F: 54.5 ± 0.8, -24.4 ± 0.8
- C=COC.N#CC1CS1 → COCCN=C=C1CS1: 55.2 ± 0.7, 18.6 ± 0.6
- C=CC1CS1.O → C[C@@H](O)[C@H]1CS1: 56.6 ± 0.4, -16.5 ± 0.4
- C=NC=C=NN.CCn1nco[pH]o1 → C/N=C\C(=N\N)C(C)n1nco[pH]o1: 60.9 ± 1.1, -31.8 ± 1.0
- C1CS1.C=CN(C)C → C[C@@H]([C@H]1CS1)N(C)C: 63.9 ± 0.6, -21.7 ± 0.6
- C#CC1CS1.CNC → CN(C)/C=C\C1CS1: 71.3 ± 0.6, -37.4 ± 0.6